Partners for C=NCOC(F)(F)F: lowest calculated barriers found (gas phase, electronic energies; reactants and products apart; closed-shell steps only; machine-learned potential, ±0.8 kcal/mol)

nitrone: CN1CN(COC(F)(F)F)CO1, barrier 11.3 kcal/mol, ΔE -23.5 kcal/mol
formonitrile oxide: FC(F)(F)OCN1C=NOC1, barrier 14.2 kcal/mol, ΔE -40.3 kcal/mol
cyclopentadiene: FC(F)(F)O/C=N\CC1CC=CC1, barrier 28.1 kcal/mol, ΔE -25.1 kcal/mol
imidazole: FC(F)(F)OCNCC1C=NC=N1, barrier 31.9 kcal/mol, ΔE -8.0 kcal/mol
hydroxylamine: ONCNCOC(F)(F)F, barrier 40.7 kcal/mol, ΔE -21.2 kcal/mol
hydroxyborane: C=NCOBO.FC(F)F, barrier 76.4 kcal/mol, ΔE -35.7 kcal/mol